Computed reactions, easiest found (electronic energies, gas phase; reactants and products apart; closed-shell steps only)

reactant: COC1=C(C)C(=O)OC1
product: COC(C=O)C(C)=C=O
barrier: 276 ± 2 kJ/mol
reaction energy: 140 ± 2 kJ/mol

reactant: COC1=C(C)C(=O)OC1
product: CO/C(=C/O)C(C)=C=O
barrier: 324 ± 2 kJ/mol
reaction energy: 162 ± 2 kJ/mol

reactant: COC1=C(C)C(=O)OC1
product: CC1(C)C(=O)COC1=O
barrier: 327 ± 8 kJ/mol
reaction energy: -62 ± 2 kJ/mol

reactant: COC1=C(C)C(=O)OC1
product: COc1coc(O)c1C
barrier: 459 ± 2 kJ/mol
reaction energy: 81 ± 2 kJ/mol


reactant: C=NN(CC)CN(C)C(=C)N
product: CCN1CN(C)C(=N)CCN1
barrier: 194 ± 3 kJ/mol
reaction energy: -65 ± 3 kJ/mol

reactant: C=NN(CC)CN(C)C(=C)N
product: C=NN(CC)C[NH+](C)C(=C)[NH-]
barrier: 204 ± 3 kJ/mol
reaction energy: 147 ± 3 kJ/mol

reactant: C=NN(CC)CN(C)C(=C)N
product: C=NN1CN(C)[C@@](C)(N)[C@H]1C
barrier: 320 ± 3 kJ/mol
reaction energy: -48 ± 3 kJ/mol

reactant: C=NN(CC)CN(C)C(=C)N
product: C=NCN(CNCC)C(=C)N
barrier: 386 ± 3 kJ/mol
reaction energy: -54 ± 3 kJ/mol

reactant: C=NN(CC)CN(C)C(=C)N
product: C=NN1CCC[C-]([NH3+])N(C)C1
barrier: 426 ± 3 kJ/mol
reaction energy: 217 ± 3 kJ/mol


reactant: N=C=NCF.N[Si@H]1[C@@H]2C[C@@H]21
product: N=C=NC[C@@H]1C[C@@H]1[Si@@H](N)F
barrier: 128 ± 3 kJ/mol
reaction energy: -387 ± 3 kJ/mol


reactant: CC(=O)CC1COO1
product: C=O.CC(=O)CC=O
barrier: 105 ± 9 kJ/mol
reaction energy: -217 ± 1 kJ/mol

reactant: CC(=O)CC1COO1
product: CC(=O)/C=C/COO
barrier: 236 ± 1 kJ/mol
reaction energy: -22 ± 1 kJ/mol

reactant: CC(=O)CC1COO1
product: C/C(O)=C/C1COO1
barrier: 281 ± 1 kJ/mol
reaction energy: 27 ± 1 kJ/mol


reactant: C/C=C1/CCCC(S)O1
product: CCC(=O)CCCC=S
barrier: 134 ± 3 kJ/mol
reaction energy: -2 ± 3 kJ/mol

reactant: C/C=C1/CCCC(S)O1
product: C/C=C(\O)CCCC=S
barrier: 177 ± 3 kJ/mol
reaction energy: 44 ± 3 kJ/mol

reactant: C/C=C1/CCCC(S)O1
product: CCC(=O)CC/C=C\S
barrier: 251 ± 3 kJ/mol
reaction energy: 3 ± 3 kJ/mol

reactant: C/C=C1/CCCC(S)O1
product: C/C=C(\[O-])CCCC=[SH+]
barrier: 252 ± 9 kJ/mol
reaction energy: 230 ± 9 kJ/mol

reactant: C/C=C1/CCCC(S)O1
product: C[C@@H]1C(=O)CCC[C@@H]1S
barrier: 299 ± 9 kJ/mol
reaction energy: -81 ± 3 kJ/mol

reactant: C/C=C1/CCCC(S)O1
product: CC=C=CCCC(O)S
barrier: 360 ± 3 kJ/mol
reaction energy: 109 ± 3 kJ/mol


reactant: CCC1SCCN1OC
product: CCC1N=CCS1.CO
barrier: 240 ± 3 kJ/mol
reaction energy: -88 ± 3 kJ/mol

reactant: CCC1SCCN1OC
product: CCC1=NCCS1.CO
barrier: 252 ± 9 kJ/mol
reaction energy: -112 ± 3 kJ/mol

reactant: CCC1SCCN1OC
product: C=CN(OC)C(S)CC
barrier: 336 ± 9 kJ/mol
reaction energy: 74 ± 3 kJ/mol


reactant: NNC([SiH3])=C=O
product: N[NH+]=C=C([O-])[SiH3]
barrier: 146 ± 2 kJ/mol
reaction energy: 115 ± 2 kJ/mol

reactant: NNC([SiH3])=C=O
product: N=[NH+]/C([SiH3])=C/[O-]
barrier: 155 ± 2 kJ/mol
reaction energy: 11 ± 2 kJ/mol

reactant: NNC([SiH3])=C=O
product: N=C([SiH3])C(N)=O
barrier: 160 ± 2 kJ/mol
reaction energy: -210 ± 2 kJ/mol

reactant: NNC([SiH3])=C=O
product: N=N.OC#C[SiH3]
barrier: 204 ± 2 kJ/mol
reaction energy: 157 ± 2 kJ/mol

reactant: NNC([SiH3])=C=O
product: N/N=C(\[SiH3])C=O
barrier: 232 ± 2 kJ/mol
reaction energy: -61 ± 2 kJ/mol


reactant: NO[C@@]1(Cl)S[C@@H]1N
product: Cl.N=CC(=S)ON
barrier: 63 ± 2 kJ/mol
reaction energy: 11 ± 2 kJ/mol

reactant: NO[C@@]1(Cl)S[C@@H]1N
product: NOC(=S)C(N)Cl
barrier: 73 ± 2 kJ/mol
reaction energy: -55 ± 2 kJ/mol

reactant: NO[C@@]1(Cl)S[C@@H]1N
product: NOC(N)C(=S)Cl
barrier: 123 ± 2 kJ/mol
reaction energy: -9 ± 2 kJ/mol

reactant: NO[C@@]1(Cl)S[C@@H]1N
product: NSC(N)C(=O)Cl
barrier: 218 ± 9 kJ/mol
reaction energy: -200 ± 2 kJ/mol

reactant: NO[C@@]1(Cl)S[C@@H]1N
product: Cl.N=CC(=O)SN
barrier: 225 ± 9 kJ/mol
reaction energy: -143 ± 2 kJ/mol